Calculated relative energies of isomers, kcal/mol (electronic energies, gas phase; best shapes found; machine-learned potential, ±0.6 kcal/mol)

| isomer | energy |
|---|---|
| Cc1cc(Cl)n(C)c1 | 0.0 |
| C=C1C=C(C)C(Cl)N1 | 4.8 |
| CC1=CN=C(Cl)C1C | 5.6 |
| CC1=CC(C)(Cl)N=C1 | 5.8 |
| CC1=CN=C(C)C1Cl | 6.2 |
| CC1=CN2CC2(Cl)C1 | 28.1 |

| isomer | energy |
|---|---|
| C=C(O)[C@@H](C)N[C@](F)(Cl)CC | 0.0 |
| CC[C@](Cl)(NF)[C@H](C)C(C)=O | 31.8 |
| C=C(O)[C@@H](C)[C@](Cl)(CC)NF | 45.9 |